Isomers, calculated energies in kcal/mol (gas phase, no zero-point energy; best shapes found; machine-learned potential)

O=C1N[C@H]2CCOC[C@@H]12  0.0
C=C(C=O)C(N)CC=O  10.6 ± 0.6
NC1CCOCC1=C=O  14.1 ± 0.6
C=CC(N)C(=C=O)CO  24.4 ± 0.6
OC1=C2COCCC2N1  34.2 ± 0.6
N=CCCOCC#CO  57.9 ± 0.6

---

FC(F)(F)c1c[nH]c2ccccc12  0.0
FC(F)(F)C1=c2ccccc2=NC1  30.0 ± 0.9
FC(F)(F)C1=C2C=CC=CC2N=C1  42.3 ± 0.9

---

C=CC(=O)CCC(C)=S  0.0
C/C=C(O)\C=C\C(C)=S  5.3 ± 0.6
C=C/C(O)=C/CC(C)=S  6.5 ± 0.6
C=CC(=O)[C@H]1C[C@@]1(C)S  10.2 ± 0.6
C[C@]12C[C@@H]1C(O)=CCS2  33.4 ± 0.7

---

NC/C([SiH3])=C/Cl  0.0
[SiH3]C1(CCl)CN1  10.9 ± 0.4
NCC(=[SiH2])CCl  18.5 ± 0.4

---

C=C[C@]1(F)CC(=C)C[C@@H]1O  0.0
C=C1CCC=C(F)C(O)C1  0.8 ± 0.7
C=C1C[C@@H]2O[C@@H](C)[C@]2(F)C1  3.8 ± 0.7
C=C(CC=O)C/C(F)=C\C  6.3 ± 0.7
C=CC(F)(C=O)CC(=C)C  10.4 ± 0.7
O[C@H]1CC2=C[C@@]1(F)CCC2  26.6 ± 0.7
C[C@@H]1CC2=C[C@H](O)[C@@]1(F)C2  37.1 ± 0.7
C[C@H]1CC2=C[C@]1(F)[C@@H](O)C2  61.7 ± 2.1

---

C/C=C/C(=O)c1ccncc1  0.0
C=C(C)C(=O)c1ccncc1  0.6 ± 0.8
O=C(c1ccncc1)C1CC1  6.4 ± 0.8
C=C/C=C(\O)c1ccncc1  8.3 ± 0.8
OC(=C1CC1)c1ccncc1  27.0 ± 0.8